Easiest reactions found, calculated (electronic energies, gas phase; products apart; closed-shell steps only; ±0.8 kcal/mol)

# O=C(O)C/C(=N/O)c1ccccc1
1. O=C(O)/C=C(\NO)c1ccccc1; Ea = 56.8 kcal/mol, ΔE +4.2 kcal/mol  ([1,3] hydrogen shift)
2. O=C(O)C/C(=[NH+]/[O-])c1ccccc1; Ea = 69.2 kcal/mol, ΔE +8.0 kcal/mol
3. C/C(=N/O)c1ccccc1.O=C=O; Ea = 77.0 kcal/mol, ΔE -6.7 kcal/mol  (loss of carbon dioxide)


# COc1ccc(/C(C)=N/O)cc1
1. CO.COc1ccc(C#N)cc1; Ea = 99.8 kcal/mol, ΔE -13.0 kcal/mol  (loss of methanol)
2. C/C(=N\O)c1ccccc1.C=O; Ea = 107.8 kcal/mol, ΔE +13.4 kcal/mol  (loss of formaldehyde)


# OCC/C(CO)=N/O
1. C=C(CCO)N=O.O; Ea = 49.9 kcal/mol, ΔE +26.9 kcal/mol  (loss of water)


# C=C(C)C/C=N\O
1. CC1(C)CC1N=O; Ea = 44.0 kcal/mol, ΔE +17.9 kcal/mol
2. CC1(C)CC=NO1; Ea = 50.3 kcal/mol, ΔE -15.1 kcal/mol
3. C=C(C)C[C]NO; Ea = 78.7 kcal/mol, ΔE +41.3 kcal/mol  ([1,2] hydrogen shift)